Loss of isocyanic acid: 6 computed examples (gas phase, no zero-point energy; products apart; closed-shell steps only; ±3 kJ/mol)

(barrier, reaction energy; kJ/mol)
N=C(CC1CCC1)OCC(N)=O | COC(=N)CC1CCC1.N=C=O | 401 | 72
CSC(C)(Cl)OC#N | C=C(Cl)SC.N=C=O | 153 | -32
N#CCCOC(=N)CC(N)=O | CC(=N)OCCC#N.N=C=O | 369 | 60
COC(Cl)C(N)=O | COCCl.N=C=O | 369 | 66
CC(C)CC(=N)OCC(N)=O | COC(=N)CC(C)C.N=C=O | 382 | 71
N=C(CC(N)=O)OCC(F)F | CC(=N)OCC(F)F.N=C=O | 357 | 64